Easiest calculated reactions found for C[Si](C)(Cl)CCN, by partner (electronic energies, gas phase; relative to separate molecules; products apart, ions in contact; closed-shell steps only)

| partner | products | barrier (eV) | reaction energy (eV) |
|---|---|---|---|
| hydrogen sulfide | CCN.C[Si](C)(S)Cl | 2.24 ± 0.02 | -0.67 ± 0.02 |
| hydrogen fluoride | C[Si](C)(F)CCN.Cl | 1.29 ± 0.02 | -0.40 ± 0.02 |
| phosphoric acid | C[Si](C)(CCN)O[P+](O)(O)O.[Cl-] | 0.60 ± 0.04 | -0.52 ± 0.04 |
| phosphine | C[Si](C)(Cl)CCNP.[H][H] | 2.72 ± 0.02 | 0.38 ± 0.02 |
| ammonia | CCN.C[Si](C)(N)Cl | 2.55 ± 0.02 | -0.66 ± 0.02 |
| methanol | CO[Si](C)(C)CCN.Cl | 1.00 ± 0.03 | 0.11 ± 0.03 |
| formonitrile oxide | C[Si](C)(Cl)CCN/C=N\O | 0.67 ± 0.03 | -1.48 ± 0.03 |
| ozone | C[Si](C)(Cl)CC(N)OOO | 0.62 ± 0.09 | -2.36 ± 0.03 |
| hydrogen cyanide | C[Si](C)(CCN)/N=C\Cl | 1.98 ± 0.03 | 0.33 ± 0.03 |